Lowest calculated barriers found (electronic energies, gas phase; relative to separate molecules; products apart, ions in contact; closed-shell steps only)

Start: CC=C1CC(N)(F)C1
  CC=C1CC(=N)C1.F   Ea = 197 ± 2 kJ/mol; ΔE +71 ± 2 kJ/mol  (loss of hydrogen fluoride)
  C/C=C1\C=C(N)C1.F   Ea = 200 ± 2 kJ/mol; ΔE +73 ± 2 kJ/mol  (loss of hydrogen fluoride)
  C/C=C1/C=C(F)C1.N   Ea = 308 ± 2 kJ/mol; ΔE +114 ± 2 kJ/mol  (loss of ammonia)

---

Start: CC1(F)SCC=CC1=O
  C=CC=C=O.CC(F)=S   Ea = 242 ± 3 kJ/mol; ΔE +162 ± 3 kJ/mol  (retro-[4+2] cycloaddition)
  CC1(F)SC=CC=C1O   Ea = 316 ± 3 kJ/mol; ΔE +19 ± 3 kJ/mol  ([1,5] hydrogen shift)
  O[C@@]12C=CCS[C@]1(F)C2   Ea = 316 ± 3 kJ/mol; ΔE +123 ± 3 kJ/mol
  O=C1[C@@H]2CCS[C@@]1(F)C2   Ea = 322 ± 9 kJ/mol; ΔE +57 ± 3 kJ/mol
  C/C(F)=C(O)\C=C/C=S   Ea = 338 ± 3 kJ/mol; ΔE +99 ± 3 kJ/mol
  C[C@@]1(F)SC[C@@H]2C=C1O2   Ea = 343 ± 3 kJ/mol; ΔE +261 ± 3 kJ/mol  (ring closure (ring of 4))

---

Start: C=C(P)CO.N=C=C(Cl)CO
  C[C@@](P)(CO)[C@](Cl)(C#N)CO   Ea = 89 ± 3 kJ/mol; ΔE -216 ± 3 kJ/mol  (addition)
  N#C[C@@](Cl)(CO)C[C@H](P)CO   Ea = 90 ± 3 kJ/mol; ΔE -206 ± 3 kJ/mol  (addition)
  N=C1C[C@@](P)(CO)[C@@]1(Cl)CO   Ea = 104 ± 3 kJ/mol; ΔE -146 ± 3 kJ/mol  ([2+2] cycloaddition)
  N=C(CC(=P)CO)C(Cl)CO   Ea = 123 ± 3 kJ/mol; ΔE -172 ± 3 kJ/mol  (addition)
  N=CC(Cl)(CO)CC(=P)CO   Ea = 137 ± 9 kJ/mol; ΔE -156 ± 3 kJ/mol  (addition)
  CC(P)(CO)C(=N)/C(Cl)=C/O   Ea = 144 ± 3 kJ/mol; ΔE -193 ± 3 kJ/mol  (addition)
  C=C(P)CO.N#CC(Cl)CO   Ea = 158 ± 3 kJ/mol; ΔE -109 ± 3 kJ/mol  (hydrogen shift, carried by another molecule)

---

Start: C=NC1=CC(C)=C(C)C(C)O1
  C=NC(=O)/C=C(C)\C(C)=C/C   Ea = 118 ± 3 kJ/mol; ΔE +18 ± 3 kJ/mol  (ring opening)
  C=C/C(C)=C(/C)CC(=O)N=C   Ea = 260 ± 3 kJ/mol; ΔE +23 ± 3 kJ/mol

---

Start: C=C1ONC1=C=S.SC1=C2OC12
  SC1=C2CC3=C([C]SC1O2)NO3   Ea = -17 ± 4 kJ/mol; ΔE -295 ± 4 kJ/mol
  S=C=C1NOC12CC13[SH+][C-]1C3O2   Ea = 47 ± 4 kJ/mol; ΔE -113 ± 4 kJ/mol

---

Start: C=C(N)SC(C)(C)F
  C=C(C)F.CC(N)=S   Ea = 186 ± 2 kJ/mol; ΔE +35 ± 2 kJ/mol
  CC(=N)SC(C)(C)F   Ea = 262 ± 2 kJ/mol; ΔE -22 ± 2 kJ/mol  ([1,3] hydrogen shift)
  C=C(C)SC(=C)N.F   Ea = 275 ± 2 kJ/mol; ΔE +68 ± 2 kJ/mol  (loss of hydrogen fluoride)
  C=C=N.CC(C)(F)S   Ea = 279 ± 2 kJ/mol; ΔE +120 ± 2 kJ/mol
  C=C(C)F.C=C(N)S   Ea = 283 ± 2 kJ/mol; ΔE +105 ± 2 kJ/mol
  CC(C)(F)CC(N)=S   Ea = 290 ± 9 kJ/mol; ΔE -84 ± 2 kJ/mol  ([1,3] shift of a group)

---

Start: CCNC(C)(F)OCO
  CC/N=C(/C)OCO.F   Ea = 145 ± 3 kJ/mol; ΔE +53 ± 3 kJ/mol  (loss of hydrogen fluoride)
  C=O.CCNC(C)(O)F   Ea = 211 ± 3 kJ/mol; ΔE +62 ± 3 kJ/mol  (loss of formaldehyde)
  CC/N=C(/C)F.OCO   Ea = 223 ± 3 kJ/mol; ΔE +58 ± 3 kJ/mol
  CC/N=C(\C)F.OCO   Ea = 252 ± 3 kJ/mol; ΔE +68 ± 3 kJ/mol
  C=C(F)NCC.OCO   Ea = 253 ± 3 kJ/mol; ΔE +103 ± 3 kJ/mol
  C.C=NC(C)(F)OCO   Ea = 385 ± 9 kJ/mol; ΔE +85 ± 3 kJ/mol  (loss of methane)

---

Start: CC[C@@H](CBr)[C@@](C)(N)Cl
  CCC(CBr)C(C)=N.Cl   Ea = 94 ± 3 kJ/mol; ΔE +62 ± 3 kJ/mol  (loss of hydrogen chloride)
  Br.C=C(CC)C(C)(N)Cl   Ea = 238 ± 3 kJ/mol; ΔE +83 ± 3 kJ/mol  (loss of hydrogen bromide)
  CC[C@@](C)(Br)[C@@](C)(N)Cl   Ea = 249 ± 3 kJ/mol; ΔE -11 ± 3 kJ/mol
  CC/C(CBr)=C(\C)Cl.N   Ea = 325 ± 3 kJ/mol; ΔE +71 ± 3 kJ/mol  (loss of ammonia)
  C=C(N)C(CC)CBr.Cl   Ea = 326 ± 3 kJ/mol; ΔE +82 ± 3 kJ/mol  (loss of hydrogen chloride)

---

Start: C=C(C)C/[O+]=C/C1CC1
  C[C+]1COC(C2CC2)C1   Ea = 95 ± 2 kJ/mol; ΔE +61 ± 2 kJ/mol  (ring closure (ring of 5))
  C=C(C)C/[O+]=C/C=C\C   Ea = 202 ± 2 kJ/mol; ΔE -32 ± 2 kJ/mol
  C=C([CH2+])COCC1CC1   Ea = 204 ± 2 kJ/mol; ΔE +178 ± 2 kJ/mol  ([1,5] hydrogen shift)
  C[C+]1CCOC1C1CC1   Ea = 216 ± 2 kJ/mol; ΔE +53 ± 2 kJ/mol
  C=C([CH2+])COCC(=C)C   Ea = 225 ± 2 kJ/mol; ΔE +144 ± 2 kJ/mol
  C1=CC1.C=[O+]CC(=C)C   Ea = 301 ± 2 kJ/mol; ΔE +278 ± 2 kJ/mol

---

Start: CC(F)C(=N)S.N=C=CCCO
  CC(F)C(N)=S.N=C=CCCO   Ea = 32 ± 4 kJ/mol; ΔE -54 ± 4 kJ/mol

---

Start: C=C(/C=N/S)CBr
  C=C(/C=[NH+]/[S-])CBr   Ea = 203 ± 2 kJ/mol; ΔE +21 ± 2 kJ/mol  ([1,2] hydrogen shift)
  C=C(C#[N+][S-])CBr.[H][H]   Ea = 244 ± 2 kJ/mol; ΔE +154 ± 2 kJ/mol  (loss of hydrogen)
  S/N=C/C1(Br)CC1   Ea = 264 ± 9 kJ/mol; ΔE +47 ± 2 kJ/mol

---

Start: N=C=C(Cl)C(N)N
  N.N#C/C(Cl)=C/N   Ea = 151 ± 2 kJ/mol; ΔE -74 ± 2 kJ/mol  (loss of ammonia)
  N.N=C=C(Cl)C=N   Ea = 232 ± 2 kJ/mol; ΔE +43 ± 2 kJ/mol  (loss of ammonia)
  NC(N)C1(Cl)C=N1   Ea = 274 ± 2 kJ/mol; ΔE +48 ± 2 kJ/mol
  NC1=C(Cl)C(N)N1   Ea = 287 ± 2 kJ/mol; ΔE -15 ± 2 kJ/mol